Substituent effects on [R]C1=CCCS1(=O)=O, calculated (gas phase, electronic energies; closed-shell steps only; lowest routes found)

R = amino: NC1=CCCS1(=O)=O → N[C@]12CC[C@H]1S2(=O)=O

| R | barrier (kcal/mol) | reaction energy (kcal/mol) |
|---|---|---|
| amino | 83.1 ± 0.6 | 39.4 ± 0.6 |
| hydroxy | 91.0 ± 0.6 | 37.6 ± 0.6 |
| vinyl | 92.2 ± 2.1 | 40.0 ± 0.6 |
| 4-chlorophenyl | 92.6 ± 2.2 | 39.9 ± 1.0 |
| 4-fluorophenyl | 92.7 ± 2.2 | 39.9 ± 1.0 |
| propynyl | 92.8 ± 2.1 | 40.3 ± 0.7 |
| ethynyl | 93.2 ± 2.1 | 40.0 ± 0.6 |
| mercapto | 95.1 ± 0.6 | 39.4 ± 0.6 |
| methoxycarbonyl | 97.0 ± 2.1 | 39.7 ± 0.8 |
| trifluoromethoxy | 99.7 ± 0.8 | 37.0 ± 0.8 |
| difluoromethyl | 99.7 ± 2.1 | 36.2 ± 0.7 |